Computed reactant, transition state and product (gas phase, no zero-point energy; machine-learned potential, ±0.03 eV)

C=C=C(Br)/C(=N\C)C(C)(C)C → C=C1C(Br)=C(C(C)(C)C)N1C (ring closure (ring of 4))

25
reactant, positions in Å
C -0.376 -1.327 -3.253
C 0.057 -0.500 -2.336
C 0.477 0.297 -1.398
Br 1.096 2.041 -1.870
C 0.529 -0.054 0.058
N 1.456 -0.765 0.559
C 2.541 -1.254 -0.269
C -0.576 0.485 0.970
C -0.898 -0.558 2.041
C -0.062 1.759 1.651
C -1.845 0.801 0.180
H 0.301 -2.011 -3.747
H -1.419 -1.348 -3.536
H 2.337 -2.291 -0.536
H 2.698 -0.684 -1.187
H 3.454 -1.243 0.323
H -0.009 -0.815 2.612
H -1.286 -1.470 1.587
H -1.655 -0.161 2.717
H -0.821 2.137 2.338
H 0.158 2.540 0.924
H 0.843 1.544 2.217
H -2.612 1.164 0.864
H -1.674 1.569 -0.574
H -2.229 -0.089 -0.320

25
transition state, 1.90 eV above the reactant
C 0.285 -1.562 -3.178
C 0.429 -0.688 -2.210
C 0.271 0.474 -1.500
Br 0.148 2.202 -2.262
C 0.156 0.010 -0.193
N 0.641 -1.258 -0.195
C 2.068 -1.511 -0.370
C -0.602 0.596 0.970
C -0.690 -0.419 2.106
C 0.179 1.828 1.449
C -2.008 1.010 0.534
H 0.876 -2.467 -3.197
H -0.442 -1.400 -3.965
H 2.210 -2.419 -0.952
H 2.595 -0.682 -0.851
H 2.499 -1.686 0.619
H 0.299 -0.731 2.437
H -1.233 -1.310 1.797
H -1.211 0.035 2.949
H -0.342 2.275 2.297
H 0.263 2.578 0.663
H 1.183 1.551 1.772
H -2.543 1.446 1.379
H -1.975 1.749 -0.266
H -2.570 0.145 0.180

25
product, -0.06 eV relative to the reactant
C 0.724 -1.388 -3.228
C 0.431 -0.750 -2.103
C 0.218 0.615 -1.629
Br -0.110 2.208 -2.536
C 0.023 0.158 -0.368
N 0.189 -1.239 -0.753
C 1.298 -2.001 -0.179
C -0.463 0.713 0.932
C -0.122 -0.211 2.099
C 0.164 2.089 1.165
C -1.988 0.850 0.826
H 0.820 -2.464 -3.252
H 0.858 -0.830 -4.143
H 1.433 -2.903 -0.772
H 2.234 -1.431 -0.185
H 1.060 -2.296 0.837
H 0.954 -0.340 2.207
H -0.584 -1.189 1.973
H -0.503 0.227 3.022
H -0.237 2.518 2.085
H -0.059 2.770 0.346
H 1.246 2.012 1.263
H -2.392 1.231 1.765
H -2.258 1.538 0.026
H -2.446 -0.117 0.619

Changing bonds at start, saddle and product (Å; atoms numbered as listed): C2-N6 3.23, 2.10, 1.46